C=CCS(=O)(=O)Cl with 6 partners: lowest calculated barriers found (gas phase, no zero-point energy; relative to separate molecules; products in contact; ±0.03 eV)

- ozone → O=S(=O)(Cl)CC1COOO1 (barrier 0.41 eV, reaction energy -2.34 eV)
- cyclopentadiene → O=S(=O)(Cl)C[C@@H]1C[C@H]2C=C[C@@H]1C2 (barrier 0.84 eV, reaction energy -1.25 eV)
- N,N-dimethylvinylamine → C=CC=S(=O)([O-])Cl.CC=[N+](C)C (barrier 0.90 eV, reaction energy 0.70 eV)
- formic acid → CC(CS(=O)(=O)Cl)OC=O (barrier 1.68 eV, reaction energy -0.68 eV)
- ethanol → C=CCS(=O)(O)(Cl)OCC (barrier 1.71 eV, reaction energy 1.33 eV)
- imidazole → C=CCS(=O)(O)(Cl)n1ccnc1 (barrier 2.26 eV, reaction energy 1.79 eV)